Computed reactions, easiest found (gas phase, electronic energies; relative to separate molecules; products apart, ions in contact; closed-shell steps only)

CC(Br)(/C=C/Cl)OCN

| product | barrier (kcal/mol) | reaction energy (kcal/mol) |
|---|---|---|
| Br.CC1=CC(Cl)NCO1 | 44.5 ± 0.6 | 1.4 ± 0.6 |
| C/C(Br)=C\CCl.NC=O | 53.6 ± 0.6 | -6.1 ± 0.6 |
| C=C(Br)/C=C/Cl.NCO | 75.8 ± 0.6 | 19.2 ± 0.6 |
| C#CC(C)(Br)OCN.Cl | 85.8 ± 0.6 | 35.9 ± 0.6 |

---

C/N=C\OC=S.O=C1CC(Br)C1

| product | barrier (kcal/mol) | reaction energy (kcal/mol) |
|---|---|---|
| CN[C@@H](OC=S)OC1=C[C@@H](Br)C1 | 29.7 ± 0.8 | -5.5 ± 0.8 |
| C=N[C@@H](OC=S)O[C@H]1C[C@@H](Br)C1 | 47.6 ± 0.8 | -4.5 ± 0.8 |

---

O=C1[C@@H]2C[C@@H]2N1CO

| product | barrier (kcal/mol) | reaction energy (kcal/mol) |
|---|---|---|
| O=C=CC/C=N\CO | 40.9 ± 0.6 | 3.0 ± 0.6 |
| C=O.O=C1N[C@H]2C[C@@H]12 | 56.3 ± 0.6 | 20.3 ± 0.6 |
| O[C@]12OCN1[C@H]1C[C@H]12 | 58.8 ± 0.6 | 29.9 ± 0.6 |
| C1=CC1.O=C=NCO | 67.5 ± 0.6 | 35.0 ± 0.6 |
| O=C[C@@H]1C[C@@H]1/N=C/O | 74.0 ± 0.6 | -7.3 ± 0.6 |
| C=NC(=O)[C@@H]1C[C@@H]1O | 91.1 ± 0.6 | -3.8 ± 0.6 |
| OCN1C(O)=C2CC21 | 93.8 ± 0.6 | 63.2 ± 0.6 |

---

NC[C@@H](S)[C@H](N)Cl

| product | barrier (kcal/mol) | reaction energy (kcal/mol) |
|---|---|---|
| Cl.N=CC(S)CN | 21.6 ± 0.5 | 17.4 ± 0.5 |
| Cl.N/C=C(\S)CN | 29.6 ± 0.5 | 15.8 ± 0.5 |
| N/C=C(\S)C[NH3+].[Cl-] | 61.4 ± 0.5 | 5.1 ± 0.5 |
| Cl.N/C=C(/S)CN | 69.1 ± 0.5 | 17.7 ± 0.5 |
| C=C(S)C(N)Cl.N | 71.6 ± 0.5 | 17.0 ± 0.5 |
| NC/C=C(/N)Cl.S | 77.9 ± 0.5 | 23.6 ± 0.5 |

---

C=CC(=C)BC(C)=O

| product | barrier (kcal/mol) | reaction energy (kcal/mol) |
|---|---|---|
| C=CC(=C)[BH-](C)C#[O+] | 13.3 ± 0.6 | -12.0 ± 0.6 |
| C=C=CCC1(C)BO1 | 36.2 ± 0.6 | 5.3 ± 0.6 |
| C=CC(=C)B1OC1C | 40.4 ± 0.6 | -18.1 ± 0.6 |
| CC(=O)BC1=CCC1 | 40.6 ± 0.6 | 8.3 ± 0.6 |
| C=C1BC(=C)C(C)O1 | 49.3 ± 0.6 | -5.8 ± 0.6 |
| C=C1BC(=C)OCC1 | 62.3 ± 0.6 | -6.4 ± 0.6 |

---

C=C1[SiH2]C=C1C

| product | barrier (kcal/mol) | reaction energy (kcal/mol) |
|---|---|---|
| C=C1[C@@H]2[SiH2][C@]12C | 80.6 ± 0.5 | 31.6 ± 0.4 |
| C=C=C[SiH2]C=C | 94.7 ± 0.5 | 14.5 ± 0.4 |
| C=C[SiH2]C#CC | 107.5 ± 0.4 | 7.0 ± 0.4 |

---

CN1CNCS1

| product | barrier (kcal/mol) | reaction energy (kcal/mol) |
|---|---|---|
| C=[NH+]CN(C)[S-] | 46.3 ± 2.0 | 44.1 ± 2.0 |
| C=NC[NH+](C)[S-] | 57.1 ± 0.4 | 23.2 ± 0.5 |

---

C#CC1CC1=C

| product | barrier (kcal/mol) | reaction energy (kcal/mol) |
|---|---|---|
| C#CCC=C=C | 47.9 ± 0.2 | -4.9 ± 0.2 |
| C=C1C=C=CC1 | 64.6 ± 2.0 | 10.3 ± 2.0 |
| C#CCC1=CC1 | 65.5 ± 0.3 | 14.3 ± 0.2 |
| C=C1CC12C=C2 | 80.1 ± 0.2 | 27.3 ± 0.2 |
| C#CC(C)C#C | 83.3 ± 2.0 | -2.7 ± 0.2 |
| C=C1[C@H]2C(=C)[C@H]12 | 84.0 ± 2.0 | 5.8 ± 0.2 |

---

O=C1C2CCCCON12

| product | barrier (kcal/mol) | reaction energy (kcal/mol) |
|---|---|---|
| O=C1/N=C\CCCCO1 | 21.6 ± 0.6 | -69.0 ± 0.7 |
| C1=NOCCCC1.[C-]#[O+] | 31.6 ± 0.6 | -19.8 ± 0.6 |
| [O-]C1=N/[OH+]CCC/C=C\1 | 38.8 ± 0.7 | 15.9 ± 0.6 |
| O=CCCCC1N=C1O | 47.2 ± 0.6 | -28.1 ± 0.6 |
| O=CC1=NOCCCC1 | 53.8 ± 0.6 | -25.9 ± 0.6 |
| O=C1N=C1CCCCO | 55.5 ± 0.6 | -27.7 ± 0.6 |

---

CON(C)[N+](=O)[BH2-]C1(Cl)CCC1

| product | barrier (kcal/mol) | reaction energy (kcal/mol) |
|---|---|---|
| C/N=[N+](/O)[BH2-]C1(Cl)CCC1.C=O | 45.6 ± 0.8 | -21.8 ± 0.8 |

---

CC(C)(C)OCC=[NH2+]

| product | barrier (kcal/mol) | reaction energy (kcal/mol) |
|---|---|---|
| CC(C)(C)/[O+]=C/CN | 32.1 ± 0.6 | 14.7 ± 0.6 |
| CC(C)(C)[OH+]C[C]N | 55.5 ± 0.6 | 48.8 ± 0.6 |
| CC(C)(C)OC1C[NH2+]1 | 63.5 ± 0.6 | 17.4 ± 0.6 |
| C.CC(C)=[O+]/C=C/N | 69.1 ± 0.6 | 22.4 ± 0.6 |
| CC(C)(C)O/C=C/[NH3+] | 76.7 ± 0.6 | 9.9 ± 0.6 |
| CC(C)C.[NH2+]=CC=O | 83.4 ± 0.6 | 32.4 ± 0.6 |

---

C/C(Cl)=N\CN.CC=C=CCS

| product | barrier (kcal/mol) | reaction energy (kcal/mol) |
|---|---|---|
| CC#C[C@@H](CS)[C@@](C)(Cl)NCN | 32.5 ± 0.8 | -20.0 ± 0.8 |
| C/C=[C-]\C(CS)[NH2+]C/N=C(\C)Cl | 45.1 ± 0.9 | 36.1 ± 0.9 |